Addition, calculated barrier and reaction energy (electronic energies, gas phase; relative to separate molecules; closed-shell steps only)

barrier, reaction energy in kJ/mol
- C=CO.O=C=Cc1ccc(Cl)cc1 → O=CC/C(O)=C\c1ccc(Cl)cc1: 57 ± 4, -107 ± 4
- CC(=O)OC=C=O.CCO → CCO/C(O)=C/OC(C)=O: 116 ± 2, -87 ± 2
- C=CC=C=O.[SiH4] → O=C/C=C\C[SiH3]: 117 ± 2, -126 ± 2
- Br.CN(C)/C=C/c1ccccc1 → CN(C)CC(Br)c1ccccc1: 146 ± 4, -50 ± 4
- Cl.Nc1ccc(C=C=O)cc1 → NC1=CC(Cl)/C(=C\C=O)C=C1: 157 ± 3, 46 ± 3
- BO.C#CCC=C=O → BO/C(O)=C/CC#C: 161 ± 2, -47 ± 2
- CP(C)C=C=O.Cl → CP(C)/C=C(\O)Cl: 162 ± 2, -32 ± 2
- C=C1CN=C1P.O=C1CC12BO2 → O[C@]1(CC2=CN=C2P)C[C@]12BO2: 164 ± 4, 2 ± 4
- COc1ccc(/C=C/N(C)C)cc1.Cl → COC1=CC=C(/C=C/N(C)C)C(Cl)C1: 164 ± 4, 35 ± 4
- C#C/C=C/N(C)C.[SiH4] → C#CC([SiH3])CN(C)C: 205 ± 3, -93 ± 2
- CN(C)/C=C/C(C)(C)C.F → CN(C)CC(F)C(C)(C)C: 224 ± 3, -38 ± 3
- O=C=C[SiH3].c1c[nH]cn1 → O=C(C=[SiH2])C1CNC=N1: 268 ± 3, 67 ± 3
- O=C=CCF.c1cc[nH]c1 → O=C[C@H](CF)[C@H]1C=CN=C1: 291 ± 3, -17 ± 3
- CN(C)/C=C/c1ccccc1.N → CN(C)/C=C/[C@H]1C=CC=C[C@@H]1N: 309 ± 4, 100 ± 4
- C=CC=C.CN(C)/C=C/P(C)C → C=CCCCP(C)/C=C/N(C)C: 366 ± 4, -80 ± 4